Computed reactions, easiest found (gas phase, no zero-point energy; products apart; closed-shell steps only; machine-learned potential)

# C#CCCC(O)(C#N)CC(C)=O

| product | barrier (kcal/mol) | reaction energy (kcal/mol) |
|---|---|---|
| C#CCCC(=O)C#N.C=C(C)O | 42.3 ± 0.8 | 29.6 ± 0.8 |
| C=C1CC[C@@](O)(C#N)[C@@H]1C(C)=O | 75.6 ± 2.2 | -28.5 ± 0.8 |
| C#CC/C=C(/C#N)CC(C)=O.O | 77.3 ± 0.8 | 15.0 ± 0.8 |

* * *

# CN(C)CC(O)(C#N)C(=O)O

| product | barrier (kcal/mol) | reaction energy (kcal/mol) |
|---|---|---|
| CN(C)CC(O)=C=N.O=C=O | 46.7 ± 0.8 | 17.3 ± 0.8 |
| C[N+]1(C)CC([O-])(C#N)C1=O.O | 49.1 ± 0.8 | 59.3 ± 0.8 |
| CN(C)CC(=O)C#N.O.[C-]#[O+] | 54.9 ± 0.8 | 26.1 ± 0.8 |
| CN1CC(O)(O)C(O)(C#N)C1 | 83.0 ± 0.8 | 3.2 ± 0.8 |
| CN(C)C.N#CC(=O)C(=O)O | 90.2 ± 0.8 | 23.7 ± 0.8 |

* * *

# N#CC(O)(F)CCO

| product | barrier (kcal/mol) | reaction energy (kcal/mol) |
|---|---|---|
| F.N#CC(=O)CCO | 45.6 ± 0.6 | 9.2 ± 0.6 |
| F.N#C/C(O)=C/CO | 62.3 ± 0.6 | 12.8 ± 0.6 |
| N=C1OCCC1(O)F | 62.8 ± 0.6 | -10.9 ± 0.6 |
| O=C(F)CCO.[C-]#[NH+] | 65.2 ± 0.6 | 16.4 ± 0.6 |
| C=CC(O)(F)C#N.O | 67.3 ± 0.6 | 15.7 ± 0.6 |
| N#C/C(F)=C\CO.O | 81.7 ± 0.6 | 20.9 ± 0.6 |
| CCO.N#CC(=O)F | 93.7 ± 0.6 | 14.3 ± 0.6 |
| C=O.CC(O)(F)C#N | 97.4 ± 0.6 | 18.1 ± 0.6 |

* * *

# N#CC(O)(F)CCc1ccccc1

| product | barrier (kcal/mol) | reaction energy (kcal/mol) |
|---|---|---|
| F.N#CC(=O)CCc1ccccc1 | 46.8 ± 0.9 | 8.9 ± 0.9 |
| N#C[C@@]1(F)CC[C@@]2(C=CC=CC2)O1 | 62.9 ± 1.0 | 23.3 ± 0.9 |
| C=Cc1ccccc1.N=C=C(O)F | 77.4 ± 0.9 | 63.6 ± 0.9 |
| CCc1ccccc1.N#CC(=O)F | 92.1 ± 0.9 | 14.8 ± 0.9 |

* * *

# N#CC(O)(CS)Cc1ccccc1

| product | barrier (kcal/mol) | reaction energy (kcal/mol) |
|---|---|---|
| OC1(Cc2ccccc2)[C]NSC1 | 57.9 ± 0.9 | 41.3 ± 0.9 |
| O=C(CS)Cc1ccccc1.[C-]#[NH+] | 62.7 ± 0.9 | 30.8 ± 0.9 |

* * *

# C=CC(O)(C#N)CN

| product | barrier (kcal/mol) | reaction energy (kcal/mol) |
|---|---|---|
| C/C=C(\O)C#N.C=N | 54.4 ± 0.6 | 20.9 ± 0.6 |
| C=CC(=O)CN.[C-]#[NH+] | 54.9 ± 0.6 | 30.2 ± 0.6 |
| C=CC(O)=C=N.C=N | 58.9 ± 0.6 | 52.7 ± 0.6 |
| C[C@@H]1O[C@@]1(C#N)CN | 70.1 ± 0.6 | 9.4 ± 0.6 |
| C=C/C(C#N)=C/N.O | 76.0 ± 0.6 | -0.8 ± 0.6 |
| C=CC1(O)CNC1=N | 88.8 ± 0.6 | 14.8 ± 0.6 |
| C=CC(=O)C#N.CN | 98.7 ± 0.6 | 18.5 ± 0.6 |